Computed reactions, easiest found (electronic energies, gas phase; products apart; ±3 kJ/mol)

reaction, reaction energy, barrier (kJ/mol)
CC#C[C@@](C)(S)OC[C@@H](C)Cl>>CC#CC(C)=S.CC(Cl)CO,42,167
CC#C[C@@](C)(S)OC[C@@H](C)Cl>>CC(Cl)C=O.CC=C=C(C)S,36,198
CC#C[C@@](C)(S)OC[C@@H](C)Cl>>C=C=C=C(C)OCC(C)Cl.S,106,252
CC#C[C@@](C)(S)OC[C@@H](C)Cl>>C/C=C1/S[C@@]1(C)OC[C@@H](C)Cl,-35,262
CC#C[C@@](C)(S)OC[C@@H](C)Cl>>CC1=C(S)[C@@H](C)C[C@@H](Cl)CO1,-122,346